Computed reactions, easiest found (electronic energies, gas phase; reactants and products apart; closed-shell steps only; ±0.6 kcal/mol)

COC[Si](C)(C)C.NO
1. C.COC[Si](C)(C)NO; Ea = 62 kcal/mol; ΔE = -12 kcal/mol
2. C.[CH2-][Si](C)(COC)[NH2+]O; Ea = 85 kcal/mol; ΔE = +29 kcal/mol
3. COC(ON)[Si](C)(C)C.[H][H]; Ea = 91 kcal/mol; ΔE = +15 kcal/mol